Easiest reactions found, calculated (gas phase, electronic energies; products apart; ±0.6 kcal/mol)

CCN(C=N)CN=C=N

| product | reaction energy (kcal/mol) | barrier (kcal/mol) | kind |
|---|---|---|---|
| C=NC(=N)N/C=N\CC | 1.4 | 50.6 | [3,3] sigmatropic shift |
| C/C=N/C=N.C=NC=N | 28.2 | 64.5 |  |
| C=NC=N.CCN=C=N | 25.9 | 65.7 |  |
| C=C.N=C=NC/N=C\N | 23.6 | 71.2 | loss of ethylene |

C=NNC(N)(F)C(C)=O

| product | reaction energy (kcal/mol) | barrier (kcal/mol) | kind |
|---|---|---|---|
| C=NNC(=N)C(C)=O.F | 8.6 | 31.3 | loss of hydrogen fluoride |
| CC(=O)C(=N)F.CN=N | 22.2 | 52.1 |  |
| CC(=O)C1(F)NCNN1 | -5.8 | 55.9 |  |
| C=C1OCNNC1(N)F | 10.4 | 58.6 |  |
| C=NN[C@@]1(F)N[C@@]1(C)O | 25.0 | 63.6 |  |

NC(CN=O)N[SiH3]

| product | reaction energy (kcal/mol) | barrier (kcal/mol) | kind |
|---|---|---|---|
| C=NO.N=CN[SiH3] | -4.8 | 26.3 |  |
| NC1CNO[SiH2]N1 | -46.1 | 33.7 |  |
| N=C(CNO)N[SiH3] | -19.9 | 42.5 |  |
| N=CCN=O.N[SiH3] | 17.1 | 62.4 |  |